Isomers by computed energy, kJ/mol (gas phase, no zero-point energy; best shapes found; from a machine-learned potential)

isomer,energy
CCC1=CCC[S+]2[BH-](Cl)C12,0
CCC1=CCCSBC1Cl,61 ± 3
CCC1=CCC[S+]2[BH2-]C12Cl,145 ± 3
CCC1=C(Cl)[BH2-][SH+]CC=C1,186 ± 3
CCC1=C(Cl)[BH2-][S+]=CCC1,188 ± 3
CCC1=CCC=[S+][BH2-]C1Cl,196 ± 3

isomer,energy
C[C@]12COC(=O)[C@@]1(C)O2,0
CC1=COC(O)=C(C)O1,90 ± 2
C=C1O[C@H](C)[C@@H]2O[C@]12O,112 ± 2
CC(=C=O)O/C(C)=C\O,158 ± 2
C=C=C(O)O/C=C(/C)O,205 ± 2

isomer,energy
O=C1CC(c2cccs2)C(=O)N1,0
O=C1C/C(=C2/C=CCS2)C(=O)N1,25 ± 4
O=C1N=C(O)CC1c1cccs1,66 ± 4
O=C1CC(c2cccs2)C(O)=N1,67 ± 4
O=C=NC(=O)CCc1cccs1,70 ± 4
CC(C(=O)N=C=O)c1cccs1,72 ± 4
N=C1OC(=O)CC1c1cccs1,78 ± 4
NC(=O)CC(=C=O)c1cccs1,123 ± 4

isomer,energy
F[SiH2]SCSC=S,0
FC(=S)[SiH2]SCS,181 ± 2
FC(=S)SCS[SiH3],193 ± 2

isomer,energy
N=C1CC(Br)=C=NN1,0
BrC=C=NNC1=NC1,77 ± 3
BrC#CN1NC12CN2,212 ± 3
BrC1=[C-]N2NC23C[NH+]13,385 ± 3

isomer,energy
C=C[C@H]1S[C@]12C[C@@H]2Cl,0
C=CC(S)C1=C(Cl)C1,98 ± 2
C[C@H]1[C@H](S)[C@]12C=C2Cl,150 ± 2
C[C@H]1[C@H](S)[C@@]12C=C2Cl,152 ± 2

isomer,energy
CC(=O)OC1CC(=O)NC1=O,0
CC(=O)OC(C)C(=O)N=C=O,65 ± 3
CC(=O)OCCC(=O)N=C=O,69 ± 3
CC(=O)OC1CC(O)=NC1=O,69 ± 3
CC(=O)OC1CC(=O)N=C1O,71 ± 3
CC(=O)OC1CC(=O)OC1=N,78 ± 3
CC(=O)OC1=C(O)NC(=O)C1,95 ± 3
CC(=O)OC1C=C(O)NC1=O,104 ± 3
C=C(OC(C)=O)C(=O)NC=O,115 ± 3
C=C(O)OC1CC(=O)NC1=O,121 ± 3
CC(=O)OC(=C=O)CC(N)=O,164 ± 3

isomer,energy
C=C1SC(S)=C1CSC,0
C=C(S)C(=C=S)CSC,13 ± 3
C=C=C(CSC)C(=S)S,25 ± 3

isomer,energy
CC(CCC=O)CC(=O)S,0
CC(=S)O[C@H]1CC[C@H](C)O1,9 ± 3
C=C(S)O[C@H]1CC[C@H](C)O1,73 ± 3
C=C(S)OC(O)C/C=C/C,125 ± 3
C=CCCC(O)OC(=C)S,132 ± 3
C=C(S)O/C=C\CC(C)O,148 ± 3

isomer,energy
CC([SiH3])=C=C=NO,0
CC1[SiH2]C1=C=NO,31 ± 2
CC([SiH3])C#CN=O,56 ± 2